Computed reactions, easiest found (gas phase, electronic energies; products apart; closed-shell steps only; from a machine-learned potential, ±0.6 kcal/mol)

Reactions of CN(C)C(=S)C(=O)Cl

| product | barrier (kcal/mol) | reaction energy (kcal/mol) | kind |
|---|---|---|---|
| C/N=C(/SC)C(=O)Cl | 65.9 | 7.0 | [1,3] shift of a group |
| C/N=C([S-])/C(Cl)=[O+]\C | 82.6 | 56.3 | [1,4] shift of a group |
| C/N=C1\SC1(Cl)OC | 82.6 | 36.8 |  |
| C=NC.O=C(Cl)C=S | 85.3 | 37.4 |  |
| C=NC.OC(Cl)=C=S | 92.3 | 62.1 |  |